Calculated reactions (gas phase, electronic energies; products apart; closed-shell steps only)

C/C(=N/[OH:1])[CH:2](F)[F:3] → C/C(N=[O:1])=[CH:2]\F.[FH:3] (loss of hydrogen fluoride): broken O1–H4, C2–F3; formed F3–H4; activation energy 2.13 ± 0.02 eV; ΔE = +1.27 ± 0.02 eV

O/[N:2]=C(\C(F)F)[CH3:1] → O[NH:2]C(C(F)F)=[CH2:1] ([1,3] hydrogen shift): broken C1–H3; formed N2–H3; activation energy 3.04 ± 0.02 eV; ΔE = +0.56 ± 0.02 eV

C/[C:1](=N/[OH:2])C(F)F → C[CH:1](N=[O:2])C(F)F ([1,3] hydrogen shift): broken O2–H3; formed C1–H3; activation energy 3.40 ± 0.02 eV; ΔE = +0.66 ± 0.02 eV

C/C(=N/[OH:1])[CH:2](F)F → CC(N=[O:1])=[C:2](F)F.[H:3][H:4] (loss of hydrogen): broken O1–H3, C2–H4; formed H3–H4; activation energy 3.63 ± 0.02 eV; ΔE = +2.27 ± 0.02 eV

[O-][N+:2](/[C:1](CBr)=N\O)=[O:3] → O=[N:2][O:3]/[C:1](CBr)=N\O ([1,2] shift of a group): broken C1–N2; formed C1–O3; activation energy 2.08 ± 0.03 eV; ΔE = -0.37 ± 0.02 eV

O=[N+:3](/[C:1](=N\O)[CH2:2]Br)[O-:4] → O=[N:3][OH:4].ON=[C:1]=[CH:2]Br (fragmentation): broken C1–N3, C2–H5; formed O4–H5; activation energy 2.45 ± 0.03 eV; ΔE = +1.25 ± 0.02 eV

O=[N+:4]([O-])/[C:1](CBr)=[N:2]\[OH:3] → BrC[C:1]#[N:2].O=[N+:4]([O-])[OH:3] (fragmentation): broken C1–N4, N2–O3; formed O3–N4; activation energy 2.49 ± 0.09 eV; ΔE = -0.26 ± 0.03 eV

CC(=O)[O:3][CH2:1]/C=N\[OH:2] → C(N=[O:2])=[CH2:1].CC(=O)[OH:3] (loss of acetic acid): broken C1–O3, O2–H4; formed O3–H4; activation energy 2.31 ± 0.02 eV; ΔE = +1.16 ± 0.02 eV

C[C:3](=O)[O:2]C/C=N\[OH:1] → C[C:3](=O)[O:1]/N=C\C[OH:2] (rearrangement): broken O1–H4, O2–C3; formed O1–C3, O2–H4; activation energy 2.40 ± 0.02 eV; ΔE = +0.32 ± 0.02 eV

CO/C([CH2:1]C#N)=[N:2]\O → CO/C(=[CH:1]\C#N)[NH:2]O ([1,3] hydrogen shift): broken C1–H3; formed N2–H3; activation energy 2.46 ± 0.02 eV; ΔE = +0.33 ± 0.02 eV

CO/C(CC#N)=[N:1]\[OH:2] → CO/C(CC#N)=[NH+:1]\[O-:2] ([1,2] hydrogen shift): broken O2–H3; formed N1–H3; activation energy 2.51 ± 0.02 eV; ΔE = +0.62 ± 0.02 eV

N#CC/C(=N/[OH:1])[CH:2]1CC[CH2:3]1 → N#CC/C(N=[O:1])=[CH:2]\CC[CH3:3] (rearrangement): broken O1–H4, C2–C3; formed C3–H4; activation energy 2.56 ± 0.03 eV; ΔE = +0.32 ± 0.03 eV

N#CC/C(=N/[OH:1])[CH:2]1CC[CH2:3]1 → N#CC/C(N=[O:1])=[CH:2]/CC[CH3:3] (rearrangement): broken O1–H4, C2–C3; formed C3–H4; activation energy 2.82 ± 0.03 eV; ΔE = +0.36 ± 0.03 eV

C1CC(/[C:1](C[C:3]#[N:4])=N\[OH:2])C1 → C1CC([C:1]2(N=[O:2])C[C:3]2=[NH:4])C1 (rearrangement): broken O2–H5; formed C1–C3, N4–H5; activation energy 3.24 ± 0.03 eV; ΔE = +2.29 ± 0.03 eV

O=C(O)C/C(Cc1cccs1)=[N:1]\[OH:2] → O=C(O)C/C(Cc1cccs1)=[NH+:1]\[O-:2] ([1,2] hydrogen shift): broken O2–H3; formed N1–H3; activation energy 2.47 ± 0.04 eV; ΔE = +0.46 ± 0.04 eV

O=C(O)C/[C:1](C[c:3]1scc[cH:4]1)=N\[OH:2] → O=C(O)C[C@@:1]1(N=[O:2])C[C@@:3]12SC=C[CH2:4]2 (rearrangement): broken O2–H5; formed C1–C3, C4–H5; activation energy 3.16 ± 0.04 eV; ΔE = +1.86 ± 0.04 eV

O=C(O)C/C(=N\O)[CH2:1][c:2]1scc[cH:3]1 → O=C(O)C/C(=N\O)[C@@H:1]1[C@H:2]2SC=C[C@@H:3]12 (rearrangement): broken C1–H4; formed C1–C3, C2–H4; activation energy 3.19 ± 0.04 eV; ΔE = +1.11 ± 0.04 eV

O=[C:2]([CH2:1]/C(Cc1cccs1)=N\O)[OH:3] → O/N=C(/Cc1cccs1)[CH3:1].O=[C:2]=[O:3] (loss of carbon dioxide): broken C1–C2, O3–H4; formed C1–H4; activation energy 3.36 ± 0.04 eV; ΔE = -0.27 ± 0.04 eV

COc1ccc(/C(=N\O)[CH2:1][C:2](=O)[OH:3])cc1 → COc1ccc(/C(=N\O)[CH3:1])cc1.O=[C:2]=[O:3] (loss of carbon dioxide): broken C1–C2, O3–H4; formed C1–H4; activation energy 3.29 ± 0.05 eV; ΔE = -0.28 ± 0.05 eV

CS/C(=N/[OH:3])[CH2:1][OH:2] → CSC(N=[O:3])=[CH2:1].[OH2:2] (loss of water): broken C1–O2, O3–H4; formed O2–H4; activation energy 2.22 ± 0.02 eV; ΔE = +1.37 ± 0.02 eV

CS/C(CO)=[N:1]/[OH:2] → CS/C(CO)=[NH+:1]/[O-:2] ([1,2] hydrogen shift): broken O2–H3; formed N1–H3; activation energy 2.51 ± 0.02 eV; ΔE = +0.40 ± 0.02 eV

CS/[C:1](C[OH:2])=N/[OH:3] → CS[CH:1](C[OH:2])N=[O:3] (rearrangement): broken O2–H4, O3–H5; formed C1–H4, O2–H5; activation energy 3.16 ± 0.02 eV; ΔE = +0.83 ± 0.02 eV

CS/[C:1](C[OH:3])=[N:2]/O → CS[C:1]1([NH:2]O)C[O:3]1 (rearrangement): broken O3–H4; formed C1–O3, N2–H4; activation energy 3.26 ± 0.02 eV; ΔE = +1.12 ± 0.02 eV